Partners for NC(=O)C1CO1: lowest computed barriers found (electronic energies, gas phase; relative to separate molecules; closed-shell steps only; ±0.6 kcal/mol)

phosphaethene: CPOC(=N)C1CO1, barrier 19 kcal/mol, ΔE -21 kcal/mol
methanethiol: CS[C@@](N)(O)[C@H]1CO1, barrier 36 kcal/mol, ΔE 3 kcal/mol
isoprene: CC1=CCO[C@@](N)([C@@H]2CO2)C1, barrier 39 kcal/mol, ΔE -6 kcal/mol
methanol: CO[C@@](N)(O)[C@H]1CO1, barrier 40 kcal/mol, ΔE 1 kcal/mol
imidazole: N[C@@](O)([C@@H]1C=NC=N1)[C@@H]1CO1, barrier 42 kcal/mol, ΔE 19 kcal/mol
hydrazine: NN[C@@](N)(O)[C@H]1CO1, barrier 42 kcal/mol, ΔE 0 kcal/mol